Calculated reaction path (electronic energies, gas phase; ±0.7 kcal/mol)

C=C/C(O)=C(/O)C/N=C\N → C\C=C(O)/C(O)=C\N=C/N ([1,5] hydrogen shift)

Start (Å)
C -0.90 -0.70 -2.22
C -1.62 -1.06 -1.15
C -1.30 -0.89 0.26
O -1.80 -1.92 1.02
C -0.69 0.14 0.88
O -0.61 0.05 2.25
C -0.16 1.42 0.30
N 1.13 1.77 0.90
C 2.13 1.03 0.61
N 2.14 -0.06 -0.22
H 0.07 -0.22 -2.15
H -1.27 -0.89 -3.21
H -2.55 -1.58 -1.31
H -1.63 -1.71 1.94
H 0.05 0.70 2.54
H -0.10 1.35 -0.78
H -0.85 2.22 0.55
H 3.09 1.30 1.02
H 1.28 -0.57 -0.34
H 2.97 -0.63 -0.19

Saddle point (Å), 37.8 kcal/mol above the start
C -0.59 0.18 -1.83
C -1.15 -0.89 -1.11
C -1.09 -0.97 0.28
O -1.70 -2.03 0.89
C -0.71 0.14 1.03
O -1.28 0.18 2.28
C -0.16 1.33 0.46
N 1.18 1.59 0.06
C 2.08 0.68 -0.05
N 2.03 -0.66 0.22
H 0.48 0.37 -1.80
H -1.01 0.36 -2.81
H -1.86 -1.56 -1.58
H -1.83 -1.79 1.82
H -0.78 0.79 2.83
H -0.70 1.15 -0.83
H -0.55 2.23 0.95
H 3.07 1.02 -0.34
H 1.15 -1.14 0.27
H 2.83 -1.20 -0.04

Product (Å), -1.6 kcal/mol from the start
C -0.69 0.46 -2.09
C -0.94 -0.74 -1.25
C -1.03 -0.77 0.08
O -1.27 -1.97 0.73
C -0.87 0.36 1.01
O -1.90 0.37 1.94
C 0.13 1.25 1.05
N 1.23 1.37 0.19
C 2.06 0.40 0.07
N 2.08 -0.79 0.73
H 0.30 0.42 -2.56
H -1.42 0.52 -2.89
H -1.08 -1.69 -1.75
H -1.71 -1.76 1.56
H -1.68 0.98 2.64
H -0.73 1.38 -1.51
H 0.07 2.05 1.79
H 2.91 0.55 -0.59
H 1.23 -1.12 1.16
H 2.69 -1.50 0.37

Changing bonds at start, saddle and product (Å; atoms numbered as listed): C7–H16 1.09, 1.41, 2.70; C1–H16 2.63, 1.40, 1.09


COC(N=N)N(C)P(O)Cl → COC(N=N)N(C)P=O.Cl (loss of hydrogen chloride)

Start (Å)
C 0.88 -2.43 -0.63
O 0.97 -1.16 0.02
C -0.23 -0.46 -0.00
N -1.17 -1.16 0.94
N -1.96 -0.46 1.58
N 0.02 0.90 0.34
C 0.84 1.16 1.52
P -0.29 2.17 -0.70
O 0.20 1.48 -2.09
Cl -2.36 1.96 -1.01
H 1.87 -2.87 -0.59
H 0.58 -2.30 -1.67
H 0.17 -3.07 -0.12
H -0.71 -0.51 -0.98
H -1.83 0.55 1.36
H 0.95 2.23 1.65
H 0.36 0.74 2.41
H 1.83 0.71 1.41
H -0.08 1.99 -2.86

Saddle point (Å), 25.7 kcal/mol above the start
C 1.26 -2.43 -0.52
O 1.28 -1.12 0.05
C 0.08 -0.46 -0.11
N -0.97 -1.13 0.73
N -2.06 -0.56 0.86
N 0.29 0.91 0.30
C 0.81 1.10 1.66
P -0.03 2.23 -0.61
O -0.43 1.70 -1.99
Cl -2.87 2.28 -1.04
H 2.24 -2.86 -0.32
H 1.11 -2.36 -1.60
H 0.48 -3.04 -0.07
H -0.27 -0.47 -1.15
H -2.12 0.35 0.36
H 0.89 2.17 1.86
H 0.14 0.65 2.38
H 1.79 0.64 1.73
H -1.58 1.90 -1.91

Product (Å), 11.2 kcal/mol from the start
C 0.72 -2.43 -0.51
O 1.05 -1.19 0.10
C 0.02 -0.27 0.01
N -1.09 -0.71 0.93
N -1.91 0.13 1.29
N 0.54 1.02 0.36
C 1.30 1.10 1.61
P 0.36 2.38 -0.56
O -0.44 2.07 -1.76
Cl -2.91 0.28 -2.33
H 1.59 -3.07 -0.39
H 0.51 -2.29 -1.57
H -0.14 -2.89 -0.02
H -0.41 -0.23 -0.99
H -1.69 1.08 0.92
H 1.63 2.13 1.75
H 0.68 0.81 2.45
H 2.17 0.45 1.56
H -1.92 1.11 -2.27

Changing bonds at start, saddle and product (Å; atoms numbered as listed): P8–Cl10 2.11, 2.88, 4.28; O9–H19 0.96, 1.17, 1.84; Cl10–H19 2.94, 1.60, 1.29


CC(C)(ON)C(=O)F → CC(C)=C(O)F.N=O

Start (Å)
C 0.92 -1.40 0.57
C 0.16 -0.20 0.06
C -1.32 -0.48 -0.09
C 0.73 0.31 -1.26
F 2.04 0.09 -1.39
O 0.15 0.93 -2.10
O 0.45 0.83 1.02
N -0.25 2.06 0.85
H 0.89 -2.21 -0.15
H 1.95 -1.14 0.77
H 0.45 -1.74 1.50
H -1.86 0.36 -0.52
H -1.47 -1.33 -0.74
H -1.74 -0.71 0.89
H -1.24 1.85 0.92
H -0.09 2.38 -0.10

Saddle point (Å), 50.5 kcal/mol above the start
C 0.95 -1.60 0.50
C 0.15 -0.55 -0.21
C -1.33 -0.65 -0.18
C 0.76 0.42 -0.97
F 2.09 0.42 -1.07
O 0.17 1.43 -1.50
O 0.32 1.26 1.17
N -0.28 2.25 0.69
H 0.80 -2.57 0.03
H 2.01 -1.37 0.50
H 0.60 -1.68 1.53
H -1.80 0.25 -0.57
H -1.67 -1.49 -0.78
H -1.67 -0.82 0.84
H -1.30 2.17 0.90
H -0.02 2.14 -0.66

Product (Å), 38.8 kcal/mol from the start
C 0.81 -2.16 0.01
C -0.18 -1.06 -0.19
C -1.60 -1.43 -0.50
C 0.18 0.22 -0.13
F 1.45 0.59 0.15
O -0.60 1.28 -0.36
O 1.32 3.70 1.73
N 0.64 3.72 0.73
H 0.86 -2.80 -0.88
H 1.80 -1.79 0.22
H 0.50 -2.80 0.84
H -2.23 -0.55 -0.60
H -1.65 -2.00 -1.42
H -2.01 -2.06 0.29
H 0.67 4.67 0.31
H -0.19 2.07 0.04

Bond lengths, start to saddle to product (Å; atoms in order): C2–O7 1.44, 2.28, 5.34; N8–H16 1.02, 1.39, 1.97; O6–H16 2.47, 1.11, 0.97